Calculated start, saddle point and product (electronic energies, gas phase; from a machine-learned potential, ±0.02 eV)

C=C=NC(=C=N)CC → CC#N.CC=C=C=N

Reactant (Å):
C -0.84 -0.49 2.76
C -0.05 0.11 1.90
N 0.70 0.74 1.17
C 0.91 0.42 -0.19
C 1.81 1.13 -0.84
N 2.74 1.66 -1.44
C 0.12 -0.66 -0.88
C -1.34 -0.28 -1.10
H -1.86 -0.17 2.88
H -0.47 -1.32 3.35
H 2.50 2.52 -1.94
H 0.60 -0.90 -1.83
H 0.17 -1.57 -0.26
H -1.84 -0.06 -0.16
H -1.88 -1.10 -1.57
H -1.42 0.59 -1.74

Transition state (Å), 2.12 eV above it:
C -0.44 -1.07 2.02
C 0.35 0.05 2.08
N 1.01 0.94 1.65
C 0.84 0.50 -0.40
C 1.63 1.42 -0.80
N 2.49 2.23 -1.18
C -0.04 -0.55 -0.66
C -1.42 -0.23 -1.20
H -1.50 -0.94 2.22
H -0.01 -2.01 2.31
H 2.13 3.16 -1.36
H 0.42 -1.44 -1.08
H -0.30 -1.00 0.52
H -1.87 0.58 -0.64
H -2.08 -1.10 -1.14
H -1.36 0.08 -2.25

Product (Å), at -0.09 eV:
C -0.42 -0.17 2.17
C 0.14 1.17 2.09
N 0.60 2.23 2.01
C 0.97 -0.13 -1.32
C 1.80 0.63 -0.72
N 2.71 1.28 -0.20
C 0.01 -0.84 -1.89
C -1.46 -0.63 -1.66
H -1.46 -0.13 2.48
H 0.15 -0.76 2.90
H 2.37 2.00 0.44
H 0.28 -1.64 -2.57
H -0.35 -0.65 1.20
H -1.63 0.21 -0.99
H -1.91 -1.53 -1.23
H -1.96 -0.44 -2.60

Bond lengths, start to saddle to product (Å; atoms in order): N3–C4 1.41, 2.10, 4.09; C7–H13 1.09, 1.28, 3.11; C1–H13 3.36, 1.50, 1.09